Easiest reactions found, calculated (gas phase, no zero-point energy; reactants and products apart; closed-shell steps only; machine-learned potential)

N#CC(=O)CCC(=O)CF

| product | barrier (kJ/mol) | reaction energy (kJ/mol) | kind |
|---|---|---|---|
| N#CC1=CCC(O)(CF)O1 | 182 ± 3 | 8 ± 3 |  |
| N#CC1(O)CC=C(CF)O1 | 202 ± 3 | 28 ± 3 |  |
| N#CC(=O)C/C=C(\O)CF | 315 ± 3 | 43 ± 3 | [1,3] hydrogen shift |

C#CC#N.C1=CCC=C1

| product | barrier (kJ/mol) | reaction energy (kJ/mol) | kind |
|---|---|---|---|
| N#CC1=C[C@H]2C=C[C@@H]1C2 | 68 ± 3 | -158 ± 3 | [4+2] cycloaddition |
| C#CC1=N[C@H]2C=C[C@@H]1C2 | 106 ± 3 | -20 ± 3 | [4+2] cycloaddition |
| N#C/C=C/C1C=CC=C1 | 140 ± 3 | -172 ± 3 | addition |
| C1=C=N[C@H]2CC=C[C@H]2C=1 | 157 ± 3 | 104 ± 3 | [4+2] cycloaddition |

CC(=O)NC(=O)CCC=O

| product | barrier (kJ/mol) | reaction energy (kJ/mol) | kind |
|---|---|---|---|
| C/C(O)=N\C(=O)CCC=O | 187 ± 3 | 48 ± 3 | [1,3] hydrogen shift |
| CC1=NC(=O)CCC(O)O1 | 205 ± 3 | 64 ± 3 |  |
| CC1(O)NC(=O)CC=CO1 | 220 ± 3 | 60 ± 3 |  |
| CC(=O)N1C(=O)CCC1O | 230 ± 3 | -49 ± 3 |  |
| CC(=O)/N=C1/CCC(O)O1 | 242 ± 3 | 43 ± 3 |  |
| CC(=O)N/C(O)=C\CC=O | 290 ± 3 | 58 ± 3 | [1,3] hydrogen shift |
| C=C(O)NC(=O)CCC=O | 303 ± 3 | 70 ± 3 | [1,3] hydrogen shift |
| CC(=O)NC(=O)C/C=C/O | 324 ± 3 | 61 ± 3 | [1,3] hydrogen shift |
| C.O=C=NC(=O)CCC=O | 370 ± 3 | 76 ± 3 | loss of methane |
| CC(=O)N=C=O.CCC=O | 371 ± 3 | 87 ± 3 |  |

BO.C#CS(C)(=O)=O

| product | barrier (kJ/mol) | reaction energy (kJ/mol) | kind |
|---|---|---|---|
| C=C=S(C)(=O)OBO | 46 ± 2 | -106 ± 2 | addition |
| CS1(=O)=C=C[OH+][BH2-]O1 | 82 ± 2 | 55 ± 2 | [4+2] cycloaddition |
| C=C(BO)S(C)(=O)=O | 96 ± 2 | -268 ± 2 | addition |
| BOC=C=S(C)(=O)O | 108 ± 2 | 57 ± 2 | addition |

O=CCCC(=O)OC(F)(F)F

| product | barrier (kJ/mol) | reaction energy (kJ/mol) | kind |
|---|---|---|---|
| O=C(F)F.O=CCCC(=O)F | 204 ± 3 | 34 ± 3 |  |
| O=C=CCC=O.OC(F)(F)F | 215 ± 3 | 130 ± 3 |  |
| OC1CC=C(OC(F)(F)F)O1 | 217 ± 3 | 80 ± 3 |  |
| OC1(OC(F)(F)F)CC=CO1 | 224 ± 3 | 52 ± 3 |  |
| O=C1CCC(OC(F)(F)F)O1 | 275 ± 3 | -38 ± 3 |  |
| O=C(C/C=C/O)OC(F)(F)F | 299 ± 3 | 41 ± 3 | [1,3] hydrogen shift |
| O=C(C/C=C\O)OC(F)(F)F | 309 ± 3 | 40 ± 3 | [1,3] hydrogen shift |
| O=CC/C=C(/O)OC(F)(F)F | 329 ± 3 | 105 ± 3 | [1,3] hydrogen shift |

NC1=C=CCCOP1N

| product | barrier (kJ/mol) | reaction energy (kJ/mol) | kind |
|---|---|---|---|
| N=C1C=CCCOP1N | 184 ± 3 | -93 ± 3 | [1,3] hydrogen shift |
| N=PC(N)=C=CCCO | 204 ± 3 | 103 ± 3 |  |
| NC12C=CCCOP1N2 | 217 ± 3 | -22 ± 3 |  |
| N/P=C(N)/C=C/CC=O | 253 ± 3 | -13 ± 3 |  |
| N=POCCC=C=CN | 383 ± 3 | 38 ± 3 |  |

C#C.C=COC

| product | barrier (kJ/mol) | reaction energy (kJ/mol) | kind |
|---|---|---|---|
| C=C/C=C\OC | 304 ± 1 | -172 ± 1 | addition |
| C=CO/C=C\C | 334 ± 1 | -176 ± 1 |  |
| C#CC=C.CO | 342 ± 1 | -34 ± 1 |  |

Fc1cccc(CCl)c1

| product | barrier (kJ/mol) | reaction energy (kJ/mol) | kind |
|---|---|---|---|
| C=C1C=CC(Cl)C(F)=C1 | 306 ± 3 | 109 ± 3 | [1,5] shift of a group |
| FC1=CC=C=C(CCl)C1 | 459 ± 3 | 315 ± 3 |  |